Calculated reactions (gas phase, electronic energies; relative to separate molecules)

reaction, barrier (kJ/mol)
C[C@]1(F)N[C@@H](O)SCS1>>CC(=N)SCSC=O.F,90 ± 3
C[C@]1(F)N[C@@H](O)SCS1>>CC(F)(NC=O)SCS,159 ± 3
C[C@]1(F)N[C@@H](O)SCS1>>CC(F)(/N=C\O)SCS,160 ± 3
C[C@]1(F)N[C@@H](O)SCS1>>CC1=NC(O)SCS1.F,168 ± 3
C[C@]1(F)N[C@@H](O)SCS1>>C/C(F)=N/C(O)SCS,193 ± 3
C[C@]1(F)N[C@@H](O)SCS1>>C/C(F)=N\C(O)SCS,210 ± 3
C[C@]1(F)N[C@@H](O)SCS1>>CC1(F)N=CSCS1.O,222 ± 3
CC(=O)[C@H](N)[C@H](C)S>>C[C@@H]1S[C@](C)(O)[C@@H]1N,184 ± 2
CC(=O)[C@H](N)[C@H](C)S>>C/C(O)=C/N.C=CS,250 ± 2
CC(=O)[C@H](N)[C@H](C)S>>C=C(O)[C@H](N)[C@H](C)S,294 ± 2
CC(=O)[C@H](N)[C@H](C)S>>C/C=C(/N)C(C)=O.S,298 ± 2
CC(=O)[C@H](N)[C@H](C)S>>C/C(O)=C(\N)C(C)S,300 ± 2
C[C@H]1N2C[C@@]12N>>C/C=N\C[C]N,128 ± 2
C[C@H]1N2C[C@@]12N>>C=C(N)/N=C/C,151 ± 2
C[C@H]1N2C[C@@]12N>>C=N/C(N)=C\C,159 ± 2
C[C@H]1N2C[C@@]12N>>CC1NCC1=N,232 ± 2
C[C@H]1N2C[C@@]12N>>CC(N)C1=NC1,285 ± 9
C[C@](F)(Cl)[C@H]1C=NO1>>CC(F)(Cl)/C=C/N=O,150 ± 2
C[C@](F)(Cl)[C@H]1C=NO1>>C#N.CC(F)(Cl)C=O,156 ± 9
C[C@](F)(Cl)[C@H]1C=NO1>>CC(F)(Cl)/C=C\N=O,174 ± 2
C[C@](F)(Cl)[C@H]1C=NO1>>C[C@@]1(F)ON=C[C@@H]1Cl,213 ± 2
C[C@](F)(Cl)[C@H]1C=NO1>>C=C(F)C1C=NO1.Cl,266 ± 2
C[C@](F)(Cl)[C@H]1C=NO1>>C=C(Cl)C1C=NO1.F,285 ± 2
C[C@](F)(Cl)[C@H]1C=NO1>>C/C(Cl)=C1\C=NO1.F,286 ± 2
C#CCC/[O+]=C(\O)CC(=C)C>>C#CC=C.C=C(C)CC(O)=[OH+],183 ± 2
C#CCC/[O+]=C(\O)CC(=C)C>>C=C=C[C@H](C(=C)C)[C@H](O)[O+]=C,243 ± 2
C#CCC/[O+]=C(\O)CC(=C)C>>C#CC/C=[O+]/C(O)CC(=C)C,285 ± 2
C#CCC/[O+]=C(\O)CC(=C)C>>C#CCC[O+]=C1CC(=C)C1.O,287 ± 2
C#CCC/[O+]=C(\O)CC(=C)C>>C#CCC[OH+]/C(O)=C/C(=C)C,345 ± 2
C[C@H]1O[C@@H]1N=C=CS>>CC(O)C=[N+]=C=C[S-],138 ± 2
C[C@H]1O[C@@H]1N=C=CS>>C[C@@H](C=O)[C@@H](S)C#N,195 ± 2
C[C@H]1O[C@@H]1N=C=CS>>CC(=O)/C=N\C=C\S,200 ± 3
C[C@H]1O[C@@H]1N=C=CS>>C[C@H]1O[C@@H]1/N=C/C=S,225 ± 9
C[C@H]1O[C@@H]1N=C=CS>>CC(O)/C=N\C#CS,231 ± 2
C[C@H]1O[C@@H]1N=C=CS>>C=CC(O)N=C=CS,261 ± 2
C[C@H]1O[C@@H]1N=C=CS>>CCC(=O)N=C=CS,285 ± 9
COCC1CCC=C1SN>>COCC1CCCC1=S=N,209 ± 3
COCC1CCC=C1SN>>COC[C@]12CC[C@H]1[C@H]2SN,346 ± 9
COCC1CCC=C1SN>>C.NSC1=CCCC1C=O,372 ± 9
COCC1CCC=C1SN>>C=O.CC1CCC=C1SN,390 ± 9
CCCC(=S)S.O=C=C1CNN2ON12>>CC/C=C(/S)SC(=O)C1CNN2ON12,111 ± 4